Loss of carbon monoxide: 9 computed examples (gas phase, no zero-point energy; products apart; closed-shell steps only; from a machine-learned potential)

barrier, reaction energy in eV
- CN1C(=O)[C@@H]2O[C@@H]21 → C/N=C/C=O.[C-]#[O+]: 1.02 ± 0.02, -0.92 ± 0.02
- C[SiH]1CCC1=O → C[SiH]1CC1.[C-]#[O+]: 1.87 ± 0.02, 0.58 ± 0.02
- CSC(CO)(CF)C(=O)Br → CSC(Br)(CO)CF.[C-]#[O+]: 2.02 ± 0.04, 0.45 ± 0.03
- N=NCC(O)(C=O)C=O → N=NC/C(O)=C/O.[C-]#[O+]: 2.50 ± 0.03, 0.06 ± 0.03
- C=C1OCOC1OC=O → C=C1OCOC1O.[C-]#[O+]: 2.93 ± 0.02, 0.39 ± 0.02
- C[SiH]1CCC1=O → C=C[SiH2]C.[C-]#[O+]: 3.19 ± 0.02, 0.23 ± 0.02
- C[C@@]1(CN)C(=O)C[C@H]1CCN → C[C@@]1(CN)C[C@H]1CCN.[C-]#[O+]: 3.46 ± 0.09, 0.50 ± 0.03
- O=C(O)CCCCC(=O)O → O=C(O)CCCCO.[C-]#[O+]: 4.80 ± 0.02, 1.23 ± 0.02
- N#Cc1ccc(CCC(=O)O)cc1 → N#Cc1ccc(CCO)cc1.[C-]#[O+]: 4.83 ± 0.04, 1.18 ± 0.04